Computed reactions, easiest found (gas phase, electronic energies; reactants and products apart; ±0.7 kcal/mol)

CCO.O=C1C=C(C2CC2)C(=O)N1
→ CCOC1(O)C=C(C2CC2)C(=O)N1: Ea = 38.9 kcal/mol; energy change 1.2 kcal/mol
→ CCO.O=C1N=C(O)C=C1C1CC1: Ea = 63.2 kcal/mol; energy change 19.4 kcal/mol


CCN=C=N.c1c[nH]cn1
→ C/C=N\C(=N)C1CN=CN1: Ea = 38.5 kcal/mol; energy change -4.7 kcal/mol
→ C/C=N/C(=N)C1CN=CN1: Ea = 41.1 kcal/mol; energy change -5.2 kcal/mol
→ C/C=N\C(=N)C1NC=CN1: Ea = 50.9 kcal/mol; energy change 9.5 kcal/mol